Computed reactions and their energies (electronic energies, gas phase; reactants and products apart; closed-shell steps only)

From BO.C=CCC(=O)O

| product | reaction energy (kJ/mol) | kind |
|---|---|---|
| O=C(O)CCCBO | -144 ± 2 | addition |
| BOC(O)(O)CC=C | +10 ± 2 | addition |
| OBOC1(O)CCC1 | -153 ± 2 |  |
| BOC(=O)CC=C.O | +32 ± 2 |  |
| BOC(C)CC(=O)O | -79 ± 2 | addition |
| BOCCCC(=O)O | -67 ± 2 | addition |

From BO.C=CF

| product | reaction energy (kJ/mol) | kind |
|---|---|---|
| OBCCF | -147 ± 1 | addition |
| CC(F)BO | -148 ± 2 | addition |
| BCC(O)F | +37 ± 2 |  |
| OB/C=C\F.[H][H] | -12 ± 1 |  |
| C=C(F)BO.[H][H] | -13 ± 1 |  |
| C=C.OBF | -226 ± 1 |  |
| BOC(C)F | -99 ± 1 | addition |
| BOCCF | -57 ± 1 | addition |

From C=CS.NO

| product | reaction energy (kJ/mol) | kind |
|---|---|---|
| CC(S)ON | -87 ± 1 | addition |
| ONCCS | -87 ± 1 | addition |
| CC(S)NO | -103 ± 1 | addition |
| NOCCS | -69 ± 1 | addition |

From C=CF.NO

| product | reaction energy (kJ/mol) | kind |
|---|---|---|
| CC(F)NO | -123 ± 1 | addition |
| CC(F)ON | -122 ± 1 | addition |
| ONCCF | -90 ± 1 | addition |

From C=Cc1ccc(Cl)cc1.NO

| product | reaction energy (kJ/mol) | kind |
|---|---|---|
| CC(ON)c1ccc(Cl)cc1 | -74 ± 3 | addition |
| NOCCc1ccc(Cl)cc1 | -60 ± 3 | addition |

From C=CCC(=O)O.NO

| product | reaction energy (kJ/mol) | kind |
|---|---|---|
| CC(CC(=O)O)ON | -87 ± 2 | addition |

From C=CC(N)=O.NO

| product | reaction energy (kJ/mol) | kind |
|---|---|---|
| C=CC(N)(O)ON | +7 ± 2 | addition |
| C=CC(=O)ON.N | -4 ± 2 |  |
| C=C.NOC(N)=O | -17 ± 2 |  |

From C=COC(C)=O.NO

| product | reaction energy (kJ/mol) | kind |
|---|---|---|
| C=COC(C)(O)ON | -17 ± 2 | addition |
| CC(=O)OC(C)ON | -106 ± 2 | addition |
| CC(=O)OC(C)NO | -115 ± 2 | addition |